Hydrogen shift, calculated (gas phase, no zero-point energy; closed-shell steps only; ±0.6 kcal/mol)

reaction energy in kcal/mol
CCN1N=CNS1 → CC[NH+]1N=C[N-]S1: +9.3
CC1=C=C[C@H](C)[C@@H](C)N1 → CC1=[C-]C=C(C)C(C)[NH2+]1: +29.4
CC1(N)CC=CCCN1 → CC1(N)CC=C[CH-]C[NH2+]1: +48.9
CC1C(=O)N(C)OC([SiH3])=C1Br → CC1=C([O-])[NH+](C)OC([SiH3])=C1Br: +27.9
C=C1C(=S)NNCC1C → C=C1C(=S)N[NH2+]C[C-]1C: +68.0
CN[C@H]1CON1[C@@H](C)Cl → CN[C-]1C[OH+]N1C(C)Cl: +88.0